Loss of ethanol: 4 computed examples (electronic energies, gas phase; products apart; closed-shell steps only; ±1.7 kJ/mol)

(barrier, reaction energy; kJ/mol)
C/C=C(/C)C(C)(C)OCC>>C=CC(C)=C(C)C.CCO  268  60
CCOC1(C)CCN1>>CC1=NCC1.CCO  223  61
C=CC(C)C(=C)OCC>>C#CC(C)C=C.CCO  339  147
C/C=C(/C)C(C)(C)OCC>>C=C(C)/C(C)=C\C.CCO  272  62